Easiest reactions found, calculated (electronic energies, gas phase; reactants and products apart; closed-shell steps only; machine-learned potential)

reaction, barrier, reaction energy (kcal/mol)
S=C1NOCC(Cl)O1>>SC1=NOCC(Cl)O1  32.3 ± 0.6  1.6 ± 0.6
S=C1NOCC(Cl)O1>>N=C(S)OC(Cl)C=O  52.4 ± 2.1  -28.6 ± 0.6
S=C1NOCC(Cl)O1>>Cl.S=C1NOC=CO1  58.1 ± 0.6  20.4 ± 0.6
S=C1NOCC(Cl)O1>>O=CCONC(=S)Cl  58.5 ± 0.6  9.3 ± 0.6
S=C1NOCC(Cl)O1>>O=C(S)NO/C=C/Cl  65.8 ± 0.6  3.7 ± 0.6
S=C1NOCC(Cl)O1>>OC(Cl)CON=C=S  69.8 ± 0.6  10.7 ± 0.6
S=C1NOCC(Cl)O1>>S=C1[NH2+]O[CH-]C(Cl)O1  77.2 ± 0.6  72.6 ± 0.6
CC(ON)C1NC=CN1>>CC(/C=N\CC=N)ON  71.3 ± 0.6  8.7 ± 0.6
C=COC1CC=C(N)S1>>CC=O.Nc1cccs1  41.0 ± 0.6  -8.7 ± 0.6
C=COC1CC=C(N)S1>>C=COC/C=C\C(N)=S  61.7 ± 0.7  4.3 ± 0.6
C=COC1CC=C(N)S1>>C=CO/C=C/CC(N)=S  67.0 ± 0.6  4.3 ± 0.6
C=COC1CC=C(N)S1>>C=COC(S)CC=C=N  72.0 ± 0.6  28.2 ± 0.6
C=COC1CC=C(N)S1>>C=CO/C=C\CC(N)=S  73.6 ± 0.6  2.7 ± 0.6
C=COC1CC=C(N)S1>>N/C(=C/CC=S)CC=O  76.7 ± 2.1  2.3 ± 0.6
C=COC1CC=C(N)S1>>C#C.NC1=CCC(O)S1  86.2 ± 0.7  33.1 ± 0.6
C[C@]1(N)[C@@H]([SiH3])CC[C@]1(N)S>>C[C@]1(N)[C@@H]([SiH3])CC[C@]1([NH3+])[S-]  24.4 ± 0.7  12.6 ± 0.7
C[C@]1(N)[C@@H]([SiH3])CC[C@]1(N)S>>C[C@@]1(N)C(=N)CC[C@@H]1[SiH3].S  39.5 ± 0.7  11.6 ± 0.7
C[C@]1(N)[C@@H]([SiH3])CC[C@]1(N)S>>CC[C@H]([SiH3])[C@](C)(N)C(N)=S  69.4 ± 0.7  -4.3 ± 0.7
CCS[C@]1([Si@H](C)N)C=CCC1>>CCS.C[SiH](N)C1=CC=CC1  45.2 ± 0.8  16.9 ± 0.8
CCS[C@]1([Si@H](C)N)C=CCC1>>CCS[Si@](C)(N)[C@@H]1C=CCC1  50.7 ± 0.8  -24.1 ± 0.8
CCS[C@]1([Si@H](C)N)C=CCC1>>CCSC1=CC=CC1.C[SiH2]N  57.9 ± 0.8  26.4 ± 0.8
CCS[C@]1([Si@H](C)N)C=CCC1>>C=C.C[Si@H](N)[C@@]1(S)C=CCC1  74.7 ± 2.2  25.2 ± 0.8
C1=CC2CCCN2C1>>CCCn1cccc1  59.7 ± 0.6  -13.5 ± 0.6
C1=CC2CCCN2C1>>C1=CC2CCC[NH+]2[CH-]1  70.8 ± 0.6  44.4 ± 0.6
C1=CC2CCCN2C1>>C1C[C@H]2[C@@H]3C[C@@H]3N2C1  72.2 ± 0.6  31.5 ± 0.6
C1=CC2CCCN2C1>>C1CN2C[C@H]3C[C@@H]2[C@@H]13  104.0 ± 0.8  14.8 ± 0.6
C/C=N/[C@H]1C[C@@H]1P>>CC/N=C/CC=P  45.7 ± 0.5  -3.4 ± 0.5
C/C=N/[C@H]1C[C@@H]1P>>C[C@H]1C[C@H](P)C=N1  49.7 ± 2.1  -23.1 ± 0.5
C/C=N/[C@H]1C[C@@H]1P>>C/C=N/CCC=P  63.8 ± 2.1  -4.7 ± 0.5
C/C=N/[C@H]1C[C@@H]1P>>C=CN[C@H]1C[C@@H]1P  69.9 ± 0.5  5.7 ± 0.5
C/C=N/[C@H]1C[C@@H]1P>>C/C=N/C(C)C=P  74.0 ± 2.1  -6.3 ± 0.5
C/C=N/[C@H]1C[C@@H]1P>>C=C/N=C/C(C)P  85.3 ± 0.6  -6.5 ± 0.5
C=C1PCC1=S.SC1=C2CN2O1>>C=C1PC[C@]1(S)[C@@]12CN1OC2=S  -3.6 ± 0.8  -74.0 ± 0.8